Loss of propene: 10 computed examples (gas phase, electronic energies; products apart; closed-shell steps only; ±0.6 kcal/mol)

reaction energy, barrier in kcal/mol
C=C(/N=C/C)C(C)C>>C=C=NCC.C=CC  +36.7  66.7
C=C1SN1CCC>>C=CC.CC1=NS1  +12.0  50.1
C#CC(=C=NC(N)O)C(C)C>>C#CC#CNC(N)O.C=CC  +34.9  62.0
C=NC(O)C(C)C>>C/N=C\O.C=CC  +18.4  57.2
CC(C)C(F)C(=O)Cl>>C=CC.O/C(Cl)=C/F  +50.0  66.4
CCCC(C)=C=C(O)CCl>>C=CC.CC#CC(O)CCl  +26.1  57.8
C=C(OC(C)C)C(=O)OC>>C=CC.COC(=O)C(C)=O  +10.7  47.1
CBC(F)(C#N)C(C)C>>C=CC.CBC(F)=C=N  +46.3  61.5
C/C=C\NCCC>>C=CC.CCC=N  +15.9  58.3
CCCC(C)(O)/C=C\NC>>C=CC.CNC/C=C(/C)O  +20.6  67.2